Lowest calculated barriers found (electronic energies, gas phase; products apart; machine-learned potential, ±0.5 kcal/mol)

**C=NC(C)CC(C)=N**

| product | reaction energy (kcal/mol) | barrier (kcal/mol) | kind |
|---|---|---|---|
| C=C(C)NC/N=C/C | 4.7 | 37.1 | [3,3] sigmatropic shift |
| C=C1CC(C)NCN1 | -7.8 | 46.0 |  |
| CC1=CC(C)NCN1 | -9.6 | 51.0 |  |
| C=NC(C)/C=C(\C)N | 5.2 | 67.8 | [1,3] hydrogen shift |
| C.C=NC(C)CC#N | 3.5 | 100.3 | loss of methane |
| C=NC(C)C.CC#N | 5.3 | 100.4 |  |

* * *

**C=C(C)O/C(O)=C\C**

| product | reaction energy (kcal/mol) | barrier (kcal/mol) | kind |
|---|---|---|---|
| CC(C)=O.CC=C=O | -0.2 | 31.0 | loss of acetone |
| C=C(C)O.CC=C=O | 10.8 | 47.1 |  |
| C#CC.CCC(=O)O | 2.2 | 47.4 |  |
| C=C=C.CCC(=O)O | 3.6 | 50.1 |  |
| C=C(C)OC(=O)CC | -24.4 | 50.8 | [1,3] hydrogen shift |
| C=C(C)C(C)C(=O)O | -32.7 | 66.5 | [1,3] shift of a group |